Lowest calculated barriers found (gas phase, electronic energies; closed-shell steps only; ±0.6 kcal/mol)

From CC[C@H]1[C@H](O)[C@H]1N(C)N

| product | barrier (kcal/mol) | reaction energy (kcal/mol) |
|---|---|---|
| CC/C=C(\O)CN(C)N | 67.5 | -15.0 |

* * *

From CC1=C(C)CC(N)=NC1

| product | barrier (kcal/mol) | reaction energy (kcal/mol) |
|---|---|---|
| C[C@H]1C=C(N)N2C[C@]12C | 68.3 | 25.5 |
| CC1=C[C@H](N)N2C[C@@]12C | 69.8 | 26.0 |
| CC(C)=C(C)CN=C=N | 98.0 | 24.5 |

* * *

From CC(C)(Br)C(=O)ON=S

| product | barrier (kcal/mol) | reaction energy (kcal/mol) |
|---|---|---|
| CC(C)(ON=S)C(=O)Br | 54.9 | -0.1 |